Calculated start, saddle point and product (gas phase, electronic energies; from a machine-learned potential, ±3 kJ/mol)

CC#C[C@@H]1C(=O)N[C@H]1[SiH3] → CC#C/C=C([O-])\[NH+]=C/[SiH3] (ring opening)

Start (Å)
O 2.61 -1.06 0.95
C 1.86 -0.46 0.23
N 2.00 0.63 -0.57
C 0.60 0.68 -1.03
C 0.37 -0.62 -0.19
Si 0.38 0.51 -2.89
C -0.61 -0.55 0.88
C -1.41 -0.48 1.78
C -2.37 -0.41 2.87
H 2.78 1.25 -0.72
H 0.05 1.52 -0.61
H 0.24 -1.52 -0.80
H -1.06 0.49 -3.23
H 1.02 1.65 -3.58
H 1.02 -0.74 -3.32
H -1.85 -0.40 3.83
H -2.97 0.49 2.80
H -3.04 -1.27 2.85

Saddle point (Å), 193 kJ/mol above the start
O 2.78 -1.49 0.16
C 1.84 -0.75 -0.04
N 1.89 0.62 -0.19
C 0.86 1.17 -0.93
C 0.43 -1.17 -0.19
Si 0.33 0.53 -2.59
C -0.56 -0.77 0.74
C -1.42 -0.49 1.54
C -2.44 -0.13 2.52
H 2.64 1.16 0.21
H 0.50 2.13 -0.56
H 0.28 -2.14 -0.66
H -1.09 0.16 -2.61
H 0.51 1.60 -3.61
H 1.19 -0.62 -2.92
H -1.99 -0.03 3.51
H -2.91 0.82 2.27
H -3.21 -0.89 2.58

Product (Å), 139 kJ/mol from the start
O 3.11 -1.25 -0.34
C 1.96 -0.94 -0.03
N 1.83 0.56 0.17
C 1.15 1.33 -0.60
C 0.78 -1.61 0.16
Si 0.15 0.68 -2.08
C -0.41 -1.04 0.68
C -1.45 -0.60 1.11
C -2.70 -0.07 1.66
H 2.46 0.95 0.86
H 1.23 2.40 -0.40
H 0.82 -2.68 0.00
H -1.20 0.30 -1.66
H 0.08 1.86 -2.96
H 0.92 -0.39 -2.72
H -2.60 0.18 2.71
H -3.01 0.83 1.13
H -3.50 -0.80 1.56

Changing bonds at start, saddle and product (Å; atoms numbered as listed): C4–C5 1.57, 2.49, 3.06


CC1=CN(P)/C1=N/SN → CC(=C=NSN)/C=N/P (ring opening)

Start (Å)
C -1.70 1.72 -0.64
C -1.21 0.32 -0.62
C -1.66 -0.91 -0.98
N -0.42 -1.61 -0.77
P -0.35 -3.07 0.13
C 0.09 -0.32 -0.30
N 1.23 -0.10 0.19
S 1.60 1.48 0.69
N 3.15 1.34 1.27
H -1.13 2.33 -1.34
H -1.61 2.18 0.35
H -2.75 1.75 -0.93
H -2.57 -1.34 -1.35
H 1.05 -3.25 0.05
H -0.30 -2.58 1.46
H 3.23 0.75 2.08
H 3.83 1.08 0.56

Saddle point (Å), 95 kJ/mol above the start
C -1.73 1.65 -1.13
C -1.10 0.36 -0.72
C -1.51 -0.96 -0.77
N -0.42 -1.73 -0.64
P -0.59 -3.26 0.10
C 0.22 0.15 -0.28
N 1.31 0.40 0.21
S 1.67 1.69 1.28
N 3.23 1.40 1.72
H -1.22 2.10 -1.98
H -1.74 2.38 -0.32
H -2.76 1.47 -1.43
H -2.52 -1.35 -0.83
H 0.74 -3.71 -0.07
H -0.39 -2.94 1.47
H 3.38 0.58 2.28
H 3.91 1.50 0.99

Product (Å), -5 kJ/mol from the start
C -1.66 1.33 -1.45
C -0.81 0.37 -0.66
C -1.30 -0.97 -0.36
N -0.65 -1.82 0.35
P -1.44 -3.35 0.56
C 0.40 0.69 -0.23
N 1.55 0.96 0.06
S 2.04 1.68 1.55
N 3.68 1.74 1.42
H -1.16 1.65 -2.37
H -1.90 2.22 -0.88
H -2.59 0.85 -1.73
H -2.29 -1.21 -0.79
H -0.31 -4.16 0.30
H -1.26 -3.45 1.96
H 4.15 0.85 1.42
H 4.04 2.37 0.72

Changing bonds at start, saddle and product (Å; atoms numbered as listed): N4–C6 1.46, 2.02, 2.78


CC1=C=CP2OC2C1 → C=CO/P=C\C#CC

Start (Å)
C -0.43 -1.09 -1.72
C 0.26 -0.67 -0.46
C 0.21 -1.28 0.71
C -0.01 -1.00 1.98
P -0.71 0.70 2.20
O -1.41 1.06 0.72
C -0.02 1.46 0.71
C 0.82 0.73 -0.33
H -0.89 -2.07 -1.60
H 0.26 -1.13 -2.56
H -1.21 -0.37 -1.96
H 0.42 -1.49 2.84
H 0.11 2.54 0.73
H 1.87 0.75 -0.03
H 0.74 1.24 -1.29

Saddle point (Å), 138 kJ/mol above the start
C 0.02 -1.41 -1.78
C 0.13 -0.90 -0.39
C -0.09 -1.22 0.81
C -0.27 -0.75 2.08
P -0.98 0.77 2.46
O -1.29 1.54 1.00
C 0.03 1.68 0.62
C 0.46 1.02 -0.52
H -0.18 -2.48 -1.76
H 0.93 -1.23 -2.33
H -0.80 -0.91 -2.31
H 0.20 -1.24 2.93
H 0.65 2.31 1.25
H 1.49 1.20 -0.82
H -0.26 1.01 -1.32

Product (Å), -5 kJ/mol from the start
C 0.79 -2.22 -1.37
C 0.30 -1.68 -0.11
C -0.11 -1.20 0.93
C -0.61 -0.63 2.12
P -1.24 0.88 2.45
O -1.14 1.80 1.12
C -0.11 1.78 0.21
C -0.22 2.41 -0.96
H 0.77 -3.31 -1.35
H 1.81 -1.90 -1.55
H 0.18 -1.88 -2.20
H -0.63 -1.27 3.00
H 0.77 1.25 0.52
H 0.61 2.42 -1.64
H -1.13 2.92 -1.23

Bond lengths, start to saddle to product (Å; atoms in order): C2–C8 1.52, 1.95, 4.21; P5–C7 1.81, 2.29, 2.67